[R]C1=CC(=O)OC1=O with ammonia: calculated barriers against R (gas phase, no zero-point energy; relative to separate molecules; lowest routes found; ±0.8 kcal/mol)

R = trifluoromethoxy: N.O=C1C=C(OC(F)(F)F)C(=O)O1 → NC(=O)/C(=C\C(=O)O)OC(F)(F)F

| R | barrier (kcal/mol) | reaction energy (kcal/mol) |
|---|---|---|
| trifluoromethyl | 23.4 | -13.5 |
| cyano | 24.0 | -15.0 |
| silyl | 26.3 | -12.8 |
| propynyl | 27.6 | -10.1 |
| vinyl | 28.0 | -10.2 |
| oxiranyl | 29.0 | -8.9 |
| 2-furyl | 29.4 | -10.1 |
| trifluoromethoxy | 30.4 | -11.8 |